Calculated reactions, lowest barriers found (gas phase, electronic energies; reactants and products apart; closed-shell steps only)

reaction, barrier, reaction energy (kcal/mol)
CC1=C[SiH]1O -> C/C=C/[SiH]=O | 48.9 ± 0.3 | -1.8 ± 0.3
CC1=C[SiH]1O -> C=C(C)[SiH]=O | 52.0 ± 0.3 | -0.9 ± 0.3
CC1=C[SiH]1O -> CC1=C[Si]1=O.[H][H] | 62.2 ± 0.4 | 43.5 ± 0.3
CC1=C[SiH]1O -> CC#C[Si-]=[OH+].[H][H] | 75.4 ± 0.4 | 36.0 ± 0.4
CC1=C[SiH]1O -> C=C=C[Si-]=[OH+].[H][H] | 89.0 ± 0.3 | 41.4 ± 0.3
C[C@@](C#N)(ON)[C@]1(C)O[C@H]1F -> C=C([C@@H](O)F)[C@](C)(C#N)ON | 58.9 ± 0.8 | -11.0 ± 0.8
C[C@@](C#N)(ON)[C@]1(C)O[C@H]1F -> CC(=O)[C@@H](F)[C@](C)(C#N)ON | 66.8 ± 0.8 | -17.6 ± 0.8
C[C@@](C#N)(ON)[C@]1(C)O[C@H]1F -> C[C@H](C(=O)F)[C@](C)(C#N)ON | 68.3 ± 2.1 | -33.2 ± 0.8
C[C@@](C#N)(ON)[C@]1(C)O[C@H]1F -> C[C@]1([C@]2(C)O[C@H]2F)ONC1=N | 84.2 ± 0.8 | 9.2 ± 0.8
N#CC1=NOO1.N=CCC1CO1 -> N=C(/N=C/CC1CO1)C1=NOO1 | 43.1 ± 0.8 | -18.0 ± 0.8